Easiest reactions found, calculated (electronic energies, gas phase; relative to separate molecules; products apart, ions in contact; closed-shell steps only)

**C=COC.CC(O)Cl**

| product | barrier (kcal/mol) | reaction energy (kcal/mol) | kind |
|---|---|---|---|
| CC=O.COC(C)Cl | 25.9 ± 0.6 | -9.5 ± 0.6 |  |
| CO[C@@H](C)O[C@@H](C)Cl | 41.5 ± 0.6 | -20.8 ± 0.6 | addition |
| COCCOC(C)Cl | 63.3 ± 0.6 | -11.7 ± 0.6 | addition |

* * *

**C#CCCCl.C=COC**

| product | barrier (kcal/mol) | reaction energy (kcal/mol) | kind |
|---|---|---|---|
| COCCC=C=CCCl | 35.4 ± 0.6 | -21.3 ± 0.6 | addition |
| COC(C)C=C=CCCl | 38.2 ± 0.6 | -23.9 ± 0.6 | addition |
| C#CC(CCl)CCOC | 88.7 ± 0.7 | -20.1 ± 0.6 | addition |

* * *

**C#CCCCCl.C=COC**

| product | barrier (kcal/mol) | reaction energy (kcal/mol) | kind |
|---|---|---|---|
| C#CCCCCC(Cl)OC | 68.6 ± 0.7 | -24.7 ± 0.7 |  |
| C=C(CCCCl)C(=C)OC | 82.5 ± 0.7 | -41.2 ± 0.7 | addition |

* * *

**C=CCCCl.C=COC**

| product | barrier (kcal/mol) | reaction energy (kcal/mol) | kind |
|---|---|---|---|
| COCCC/C=C\CCl | 38.9 ± 0.7 | -19.8 ± 0.6 | addition |
| COCCC/C=C/CCl | 39.6 ± 0.7 | -20.9 ± 0.6 | addition |
| CCC(CC=O)CCCl | 74.3 ± 2.1 | -41.7 ± 0.6 |  |
| C=COC(CC)CCCl | 83.2 ± 0.7 | -28.3 ± 0.6 |  |

* * *

**CC(O)Cl.CN**

| product | barrier (kcal/mol) | reaction energy (kcal/mol) | kind |
|---|---|---|---|
| CC=O.C[NH3+].[Cl-] | -0.7 ± 0.4 | -10.7 ± 0.4 | loss of chloride |

* * *

**BC.CC#CCCCl**

| product | barrier (kcal/mol) | reaction energy (kcal/mol) | kind |
|---|---|---|---|
| CB/C(C)=C/CCCl | -3.0 ± 0.6 | -46.8 ± 0.6 | addition |
| B/C(C)=C(\C)CCCl | 16.7 ± 0.6 | -35.5 ± 0.6 |  |
| CBC(C#CC)CCl.[H][H] | 24.6 ± 0.6 | 0.8 ± 0.6 |  |
| BC(Cl)CC#CC.C | 31.4 ± 0.6 | 1.2 ± 0.6 |  |
| BCC#CCCCl.C | 31.7 ± 0.6 | -1.9 ± 0.6 |  |

* * *

**BC.CC([SiH3])Cl**

| product | barrier (kcal/mol) | reaction energy (kcal/mol) | kind |
|---|---|---|---|
| BCC([SiH3])Cl.C | 31.0 ± 0.4 | -1.0 ± 0.4 |  |
| CBCl.CC[SiH3] | 39.1 ± 0.4 | -39.7 ± 0.4 |  |
| BC[SiH2]C(C)Cl.[H][H] | 65.0 ± 0.5 | -2.1 ± 0.4 |  |

* * *

**BC.ClCCC1CO1**

| product | barrier (kcal/mol) | reaction energy (kcal/mol) | kind |
|---|---|---|---|
| CBCl.CCC1CO1 | 45.9 ± 0.6 | -39.3 ± 0.6 |  |